Calculated reactions (gas phase, no zero-point energy; closed-shell steps only)

**N#CC1C=CCC1**
* C#N.C1=CCC=C1, Ea = 248 ± 2 kJ/mol  (loss of hydrogen cyanide)
* C1=CCC=C1.[C-]#[NH+], Ea = 260 ± 2 kJ/mol
* C1=CC2(C=N2)CC1, Ea = 319 ± 9 kJ/mol
* N=C1[C@@H]2C=CC[C@H]12, Ea = 473 ± 2 kJ/mol

**COC1CCC=C1C(F)F**
* C=O.FC(F)C1=CCCC1, Ea = 206 ± 3 kJ/mol  (loss of formaldehyde)
* CO.FC(F)C1=CCC=C1, Ea = 266 ± 3 kJ/mol  (loss of methanol)
* CO[C@H]1CC[C@H](F)/C1=C/F, Ea = 276 ± 3 kJ/mol  ([1,3] shift of a group)
* CO[C@]12CC[C@H]1[C@H]2C(F)F, Ea = 335 ± 9 kJ/mol
* C=CC(C(=C)OC)C(F)F, Ea = 374 ± 3 kJ/mol

**CP(C)C1CCC=C1C1CC1**
* C1=CC(C2CC2)=CC1.CPC, Ea = 253 ± 3 kJ/mol
* C=C/C=C1\CCCC1P(C)C, Ea = 261 ± 3 kJ/mol
* C/C=C\C(=C\P(C)C)C1CC1, Ea = 361 ± 3 kJ/mol
* C=C/C(=C(\C)P(C)C)C1CC1, Ea = 383 ± 3 kJ/mol

**OB(O)C1=CCCC1**
* OB(O)C1=CCC=C1.[H][H], Ea = 268 ± 2 kJ/mol  (loss of hydrogen)
* C=CC(C=C)B(O)O, Ea = 348 ± 2 kJ/mol
* C=C/C(=C\C)B(O)O, Ea = 350 ± 2 kJ/mol
* C=C(/C=C\C)B(O)O, Ea = 361 ± 2 kJ/mol

**C1=C(c2ccco2)CCC1**
* c1coc([C@H]2[C@H]3CC[C@H]32)c1, Ea = 363 ± 9 kJ/mol

**C=C(C)C1CCC=C1CC(=O)O**
* C=C(C)C1CCC=C1C.O=C=O, Ea = 312 ± 2 kJ/mol  (loss of carbon dioxide)
* C=C(C)[C@H]1CC[C@@H]2O[C@@H](O)C=C12, Ea = 391 ± 9 kJ/mol

**C=CC1C=CCC1**
* C[C@H]1[C@H]2C=CC[C@@H]12, Ea = 197 ± 1 kJ/mol
* C#C.C1=CCCC1, Ea = 312 ± 1 kJ/mol  (loss of acetylene)

**N#CCC1C=CCC1**
* C=C=NC1C=CCC1, Ea = 224 ± 2 kJ/mol  ([3,3] sigmatropic shift)
* C1=CCC=C1.C=C=N, Ea = 275 ± 2 kJ/mol
* N=C1C[C@H]2CC=C[C@@H]12, Ea = 324 ± 2 kJ/mol
* C=C/C=C(\C)CC#N, Ea = 364 ± 2 kJ/mol
* N=C=CC1C=CCC1, Ea = 394 ± 2 kJ/mol

**CCC1C=CCC1**
* C1=CCC=C1.CC, Ea = 329 ± 1 kJ/mol  (loss of ethane)
* C=CCC(=C)CC, Ea = 353 ± 1 kJ/mol
* C=C/C=C(\C)CC, Ea = 355 ± 1 kJ/mol
* C1C[C@@H]2CC[C@H]1C2, Ea = 448 ± 1 kJ/mol

**C#CCC1=CCCC1C(N)=O**
* C=C1C[C@]12C=CC[C@@H]2C(N)=O, Ea = 243 ± 3 kJ/mol
* C#CCC1=CCCC1.N=C=O, Ea = 264 ± 3 kJ/mol  (loss of isocyanic acid)
* NC(=O)[C@H]1CC[C@@H]2C=CC=C12, Ea = 291 ± 3 kJ/mol
* NC(=O)[C@H]1CC[C@H]2C=CC=C12, Ea = 294 ± 3 kJ/mol
* NC(=O)C1CCC=C1C1C=C1, Ea = 312 ± 3 kJ/mol

**CSC1CCC=C1CCl**
* C=S.ClCC1=CCCC1, Ea = 187 ± 3 kJ/mol
* CS.ClCC1=CCC=C1, Ea = 218 ± 3 kJ/mol  (loss of methanethiol)
* CS[C@]12CC[C@H]1[C@H]2CCl, Ea = 330 ± 9 kJ/mol
* C/C=C\C(=C\SC)CCl, Ea = 354 ± 3 kJ/mol

**FC(F)C1=CCCC1**
* F/C=C1\CCCC1F, Ea = 274 ± 2 kJ/mol  ([1,3] shift of a group)
* F.F/C=C1/C=CCC1, Ea = 328 ± 2 kJ/mol  (loss of hydrogen fluoride)
* FC(F)[C@H]1[C@H]2CC[C@H]21, Ea = 346 ± 9 kJ/mol